Calculated reaction path (gas phase, electronic energies; from a machine-learned potential, ±0.03 eV)

CNN=C=C1NN(N)O1 → CNN=C=C([O-])NN=[NH2+] (ring opening)

Start (Å)
C 3.647 0.869 0.303
N 2.451 0.167 0.730
N 1.517 0.068 -0.277
C 0.308 -0.037 0.033
C -0.980 -0.231 -0.092
N -1.815 -1.380 -0.019
N -2.950 -0.495 0.275
N -3.902 -0.718 -0.667
O -2.015 0.669 -0.153
H 3.464 1.916 0.051
H 4.047 0.363 -0.572
H 4.379 0.815 1.105
H 2.051 0.526 1.589
H -1.648 -1.973 0.786
H -4.662 -0.067 -0.534
H -3.524 -0.698 -1.610

Saddle point (Å), 0.28 eV above the start
C 3.656 0.772 0.284
N 2.470 0.080 0.755
N 1.457 0.109 -0.193
C 0.268 0.064 0.197
C -1.044 -0.014 -0.107
N -1.826 -1.204 -0.024
N -3.085 -0.558 0.320
N -3.891 -0.726 -0.683
O -1.890 0.945 -0.295
H 3.489 1.835 0.096
H 3.987 0.302 -0.638
H 4.435 0.659 1.036
H 2.140 0.425 1.649
H -1.564 -1.796 0.755
H -4.758 -0.217 -0.609
H -3.475 -0.880 -1.595

Product (Å), -1.69 eV from the start
C 3.637 0.155 0.122
N 2.345 -0.023 0.763
N 1.331 -0.157 -0.178
C 0.174 0.212 0.123
C -1.129 0.259 -0.330
N -1.857 -0.873 0.194
N -3.124 -1.068 0.196
N -3.841 -0.005 -0.061
O -1.764 1.146 -0.949
H 3.700 1.067 -0.477
H 3.820 -0.700 -0.524
H 4.400 0.179 0.896
H 2.129 0.720 1.419
H -1.321 -1.685 0.467
H -4.809 -0.220 -0.216
H -3.324 0.786 -0.500

Bond lengths, start to saddle to product (Å; atoms in order): N7–O9 1.55, 2.02, 2.84


NCC=C=C(F)C1CC1 → C#CC(F)C1CC1.C=N

Start (Å)
N -0.038 0.972 -2.844
C -0.683 -0.317 -2.989
C -1.083 -1.024 -1.712
C -0.853 -0.552 -0.514
C -0.573 -0.064 0.666
F -1.464 0.768 1.272
C 0.630 -0.311 1.474
C 1.201 0.806 2.311
C 0.519 -0.351 2.976
H -0.648 1.605 -2.343
H 0.791 0.878 -2.270
H -0.022 -0.977 -3.554
H -1.577 -0.192 -3.602
H -1.596 -1.974 -1.823
H 1.328 -0.991 1.011
H 2.276 0.873 2.374
H 0.675 1.746 2.295
H 1.125 -1.078 3.493
H -0.457 -0.171 3.399

Saddle point (Å), 2.35 eV above the start
N -0.104 0.886 -2.149
C -0.657 -0.165 -2.756
C -1.414 -1.483 -1.433
C -1.115 -1.040 -0.301
C -0.445 0.027 0.318
F -1.277 0.936 0.943
C 0.791 -0.210 1.118
C 1.404 0.926 1.881
C 0.733 -0.198 2.619
H -0.790 1.634 -2.068
H -0.089 0.546 -0.794
H 0.027 -0.902 -3.160
H -1.603 -0.058 -3.276
H -1.869 -2.301 -1.950
H 1.465 -0.915 0.652
H 2.481 0.985 1.903
H 0.888 1.873 1.853
H 1.351 -0.908 3.146
H -0.224 0.013 3.071

Product (Å), 1.01 eV from the start
N -0.364 1.448 -2.850
C -0.840 0.419 -3.425
C -1.517 -1.960 -0.646
C -0.916 -1.000 -0.234
C -0.154 0.150 0.259
F -1.021 0.994 0.950
C 0.971 -0.270 1.167
C 1.479 0.685 2.204
C 0.703 -0.539 2.615
H -1.036 2.212 -2.877
H 0.224 0.719 -0.591
H -0.236 -0.482 -3.467
H -1.829 0.373 -3.881
H -2.057 -2.804 -0.997
H 1.697 -0.899 0.672
H 2.541 0.704 2.390
H 0.973 1.634 2.289
H 1.237 -1.352 3.080
H -0.305 -0.383 2.966

Bond lengths, start to saddle to product (Å; atoms in order): N1–H11 1.01, 1.40, 2.45; C2–C3 1.51, 2.02, 3.72; C5–H11 3.37, 1.28, 1.09